Easiest reactions found, calculated (electronic energies, gas phase; products apart; closed-shell steps only)

**NC(=S)c1ccno1**

| product | barrier (kJ/mol) | reaction energy (kJ/mol) |
|---|---|---|
| N=C(S)c1ccno1 | 171 ± 2 | +54 ± 2 |
| N=C=CC(=O)C(N)=S | 244 ± 2 | -22 ± 2 |
| N=C1SC12CC=NO2 | 299 ± 2 | +168 ± 2 |
| N=C=S.c1cnoc1 | 355 ± 3 | +85 ± 2 |

**C/C=C(\C[SiH3])CCNN**

| product | barrier (kJ/mol) | reaction energy (kJ/mol) |
|---|---|---|
| C=C(CC)C[SiH3].C=NN | 189 ± 3 | +59 ± 3 |
| CCC1(C[SiH3])CCNN1 | 235 ± 4 | -54 ± 3 |
| C/C=C(/C)C[SiH3].C=NN | 406 ± 3 | +52 ± 3 |

**CCCC(F)(Cl)OC(C)C**

| product | barrier (kJ/mol) | reaction energy (kJ/mol) |
|---|---|---|
| CC/C=C(\F)OC(C)C.Cl | 178 ± 3 | +102 ± 3 |
| CC/C=C(\Cl)OC(C)C.F | 253 ± 3 | +98 ± 3 |
| C=CC.CCCC(O)(F)Cl | 265 ± 3 | +78 ± 3 |
| CC(C)F.CCCC(=O)Cl | 282 ± 3 | +17 ± 3 |

**CC(CF)(OS)ONC(=N)F**

| product | barrier (kJ/mol) | reaction energy (kJ/mol) |
|---|---|---|
| CC(CF)(OS)O/N=C(/N)F | 201 ± 3 | -21 ± 3 |
| CC(CF)(OS)ON=C=N.F | 212 ± 3 | +84 ± 3 |
| CC(CF)(OS)ONC#N.F | 238 ± 3 | +76 ± 3 |
| C/C(=C/F)ONC(=N)F.OS | 264 ± 3 | +100 ± 3 |

**CN1CC=CCS1**

| product | barrier (kJ/mol) | reaction energy (kJ/mol) |
|---|---|---|
| C=CCCSN=C | 236 ± 2 | +45 ± 2 |
| CNC/C=C\C=S | 240 ± 2 | +30 ± 2 |
| CN1CC=C[CH-][SH+]1 | 304 ± 2 | +185 ± 2 |
| C/N=C/C=C\CS | 311 ± 2 | +7 ± 2 |
| C=C/C=C\N(C)S | 314 ± 2 | +69 ± 2 |

**OC(CCCl)CCBr**

| product | barrier (kJ/mol) | reaction energy (kJ/mol) |
|---|---|---|
| C=CC(O)CCBr.Cl | 260 ± 2 | +81 ± 2 |
| ClCC/C=C\CBr.O | 280 ± 2 | +61 ± 2 |
| ClCC/C=C/CBr.O | 285 ± 2 | +57 ± 2 |
| Cl.O[C@@H]1CC[C@H](Br)C1 | 327 ± 2 | +7 ± 2 |
| Br.O[C@@H]1CC[C@H]1CCl | 334 ± 2 | +94 ± 2 |
| CCCl.O=CCCBr | 382 ± 2 | +63 ± 2 |
| CCBr.O=CCCCl | 388 ± 2 | +60 ± 2 |

**C/C=C(/O)P[C@@H](Cl)[C@@](C)(O)Cl**

| product | barrier (kJ/mol) | reaction energy (kJ/mol) |
|---|---|---|
| C/C=C(/O)PC(Cl)C(C)=O.Cl | 120 ± 3 | +38 ± 3 |

**CC(C)=NC(Cl)CO**

| product | barrier (kJ/mol) | reaction energy (kJ/mol) |
|---|---|---|
| C=C(C)/N=C/CO.Cl | 181 ± 2 | +89 ± 2 |
| C=O.CC(C)/N=C/Cl | 238 ± 2 | +97 ± 2 |
| C=C(C)NC(Cl)CO | 269 ± 2 | -2 ± 2 |
| C=C(Cl)N=C(C)C.O | 305 ± 2 | +50 ± 2 |

**O=C1O[C@@H]2C[C@@H]2C1=S**

| product | barrier (kJ/mol) | reaction energy (kJ/mol) |
|---|---|---|
| O=CC/C=C1/SC1=O | 154 ± 3 | +64 ± 2 |
| CC1=CC(=S)C(=O)O1 | 210 ± 9 | -83 ± 2 |
| O=C1OC2CC2=C1S | 298 ± 2 | +133 ± 2 |
| O=C(O)C(=S)C1C=C1 | 343 ± 2 | +120 ± 2 |

**N#C/C=C(\N)[O-]**

| product | barrier (kJ/mol) | reaction energy (kJ/mol) |
|---|---|---|
| N#C[CH-]C(=N)O | 168 ± 2 | +55 ± 2 |
| N#CCC(=N)[O-] | 196 ± 2 | +23 ± 2 |
| N=C=CC(=N)[O-] | 248 ± 2 | +156 ± 2 |
| N#C/[C-]=C(\N)O | 263 ± 2 | +171 ± 2 |

**C[C@@]1(F)CCCC[C@]1(S)CS**

| product | barrier (kJ/mol) | reaction energy (kJ/mol) |
|---|---|---|
| CC1=CCCCC1(S)CS.F | 233 ± 3 | +61 ± 3 |
| C=C1CCCCC1(S)CS.F | 251 ± 3 | +82 ± 3 |
| CC1(F)CCCC/C1=C\S.S | 301 ± 3 | +73 ± 3 |
| CC1(F)CCCCC1=S.CS | 339 ± 3 | +82 ± 3 |
| C=C(F)CCCC[C-]([SH2+])CS | 425 ± 3 | +367 ± 3 |

**CN=C=C(O)C(C)C**

| product | barrier (kJ/mol) | reaction energy (kJ/mol) |
|---|---|---|
| C/N=C/C(=O)C(C)C | 192 ± 2 | -108 ± 2 |
| C=N[C]C(O)C(C)C | 238 ± 2 | +64 ± 2 |
| CC(C)C=O.[C-]#[N+]C | 270 ± 2 | 0 ± 2 |
| C=NC#CC(C)C.O | 315 ± 2 | +75 ± 2 |
| CN=C=C=C(C)C.O | 343 ± 3 | +71 ± 2 |